Loss of ketene: 12 computed examples (gas phase, electronic energies; products apart; closed-shell steps only; from a machine-learned potential, ±0.6 kcal/mol)

barrier, reaction energy in kcal/mol
C=C(OC)OC#COC>>C=C=O.COC(C)=C=O  68  -35
C#COC(F)COC>>C=C=O.CO/C=C\F  42  -11
CC(=O)OC(C)=C=S>>C=C=O.CC(O)=C=S  70  36
C#CC(C)(F)CC=O>>C=C=C(C)F.C=C=O  64  22
CNOC(=O)OC(C)=O>>C=C=O.CNOC(=O)O  41  26
CC(=O)O/C=N/S>>C=C=O.O=CNS  42  25
CO/C(C)=N/CCC(C)=O>>C=C=O.CC/N=C(\C)OC  91  29
CC/C=C/COC(C)=O>>C=C=O.CC/C=C/CO  77  40
COC(=O)C/C(=N\CC(C)=O)OC>>C/N=C(\CC(=O)OC)OC.C=C=O  90  29
C=C(O)/N=C/Cl>>C=C=O.N=CCl  46  14
C=NCOC(=C)OC(=C)Br>>C=C=O.C=NCOC(=C)Br  67  9
CO/C(CO)=N/CC(C)=O>>C=C=O.C=NC(CO)OC  83  39